Calculated reaction energies (electronic energies, gas phase; relative to separate molecules; products apart, ions in contact; closed-shell steps only; machine-learned potential, ±0.7 kcal/mol)

# CC1NS1.S=CC1=CNC1
* CC1S[NH+]1C([S-])C1=CNC1, ΔE = 9.8 kcal/mol  (addition)
* CC1NS1.S/C=C1/C=NC1, ΔE = 1.4 kcal/mol

# C=C=C=C(OC=C=C)C1CN1
* C=C=C=C([CH-][NH+]=C)OC=C=C, ΔE = 10.7 kcal/mol  (ring opening)
* C=C=CO/C(C=C=C)=C/C=N, ΔE = -25.4 kcal/mol
* C=C=C=C(CC=N)OC=C=C, ΔE = -14.9 kcal/mol

# C[Si](C)(C)/C=C/C(=O)OCC1CO1
* [CH2-]/[O+]=C\COC(=O)/C=C/[Si](C)(C)C, ΔE = 44.2 kcal/mol  (ring opening)
* CC(=O)COC(=O)/C=C/[Si](C)(C)C, ΔE = -27.3 kcal/mol
* C[Si](C)(C)/C=C/C(=O)O/C=C/CO, ΔE = -10.4 kcal/mol

# C=CC(C)(/C=N/CNC)OC
* C=CC(C)(C=N)OC.C=NC, ΔE = 17.6 kcal/mol

# CC#CSOC.CC(N)O
* COS/C=C(\C)OC(C)N, ΔE = -34.0 kcal/mol  (addition)
* COS[C][C@@H](C)C[C@H](N)O, ΔE = -6.8 kcal/mol  (addition)

# CC1(C)N(S)C1(N)O
* CC(C)(NS)C(N)=O, ΔE = -33.6 kcal/mol
* CC(C)=NC(=N)O.S, ΔE = -18.8 kcal/mol  (loss of hydrogen sulfide)
* CC1(C)C(=O)N1S.N, ΔE = 14.0 kcal/mol  (loss of ammonia)
* CC(C)=NC(=[NH2+])O.[SH-], ΔE = 24.7 kcal/mol
* CC(C)(NS)C(=N)O, ΔE = -20.9 kcal/mol